Easiest reactions found, calculated (gas phase, electronic energies; ±0.6 kcal/mol)

# CBC(BN)N=C=O
  CBC1B(N)N1C=O   Ea = 49.2 kcal/mol; reaction energy 8.0 kcal/mol
  CBC1BNC(=O)N1   Ea = 67.3 kcal/mol; reaction energy -15.6 kcal/mol
  CBCB(N)N=C=O   Ea = 78.4 kcal/mol; reaction energy -39.6 kcal/mol
  CB1OC=NC1BN   Ea = 82.1 kcal/mol; reaction energy -36.5 kcal/mol